Calculated reaction energies (gas phase, no zero-point energy; reactants and products apart; closed-shell steps only; ±2 kJ/mol)

COC(C)[CH:3]=[O:4].O=N[CH2:1]C#[C:2]O>>CO[C@H](C)[C@H:3]([C:2](O)=C=[CH:1]N=O)[OH:4]
broken C1-H5; formed C2-C3, H5-O4
energy change -131 kJ/mol

COC(C=O)[CH3:2].O=NC[C:1]#CO>>CO[C@H](C=O)[CH2:2][C@@H:1]([C]O)CN=O
broken C2-H3; formed C1-C2, C1-H3
energy change -8 kJ/mol

CC(N)(C[C:1](C)=[O:2])O[NH2:3]>>C[C@]1(N)C[C@@:1](C)([OH:2])[NH:3]O1
broken N3-H4; formed C1-N3, O2-H4
energy change -27 kJ/mol

CC(=[O:1])[CH2:2][C:3](C)(ON)[NH2:4]>>CC([OH:1])=[CH2:2].C[C:3](ON)=[NH:4]
broken C2-C3, N4-H5; formed O1-H5
energy change 94 kJ/mol

CC(=O)C[C:1](C)([NH2:2])[O:3]N>>CC(=O)C[C:1](C)=[NH:2].N[OH:3]
broken C1-O3, N2-H4; formed O3-H4
energy change 70 kJ/mol

O=[C:1]1C=C[CH2:2][S:3][CH2:4]1>>O=[C:1]=CC=[CH2:2].[S:3]=[CH2:4]
broken C1-C4, C2-S3
energy change 208 kJ/mol

C1=CC(=[O:1])[CH2:2]SC1>>C1=CC([OH:1])=[CH:2]SC1
broken C2-H3; formed O1-H3
energy change 38 kJ/mol

C1=C[CH2:2]SCC1=[O:1]>>C1=C([OH:1])CS[CH:2]=C1
broken C2-H3; formed O1-H3
energy change 25 kJ/mol

O=C1[CH:1]=C[CH2:2][S:3][CH2:4]1>>O=C([CH2:1]C=[CH2:2])[CH:4]=[S:3]
broken C2-S3, C4-H5; formed C1-H5
energy change 97 kJ/mol

C1=[CH:2]CSCC1=[O:1]>>C1=C2CSC[CH:2]1[O:1]2
formed O1-C2
energy change 263 kJ/mol